Loss of formic acid, calculated reaction energy (gas phase, no zero-point energy; products apart; closed-shell steps only; machine-learned potential, ±0.6 kcal/mol)

(reaction energy; kcal/mol)
- O=COC(=O)CF → O=C=CF.O=CO: +36.1
- C=NC(C)(OC=O)SC → C=NC(=C)SC.O=CO: +13.2
- O=C(O)C=C=CCCC(=O)O → C#C/C=C/CC(=O)O.O=CO: +30.6
- NNC(N)C(=O)OC(O)O → NNC(N)C(=O)O.O=CO: +1.6
- CNCOC(O)O → CNCO.O=CO: +3.2
- C[Si](C)(C)CC=C=CC(=O)O → C#C/C=C/[Si](C)(C)C.O=CO: +32.0
- CC(=O)CC=C=CCC(=O)O → C=CC#CCC(C)=O.O=CO: +26.7
- O=C(O)CC=C=CC[SiH3] → C=CC#CC[SiH3].O=CO: +25.1